Isomers, calculated energies in kcal/mol (electronic energies, gas phase; best shapes found; from a machine-learned potential, ±0.5 kcal/mol)

| isomer | energy |
|---|---|
| C=C1OCCC/C1=C\C | 0 |
| C=CC[C@H]1C(=O)C[C@@H]1C | 2 |
| CC1CC2=C1CCCO2 | 6 |
| C=CCC1=C(O)CC1C | 15 |

| isomer | energy |
|---|---|
| COC1=CC(C)(C)CC1 | 0 |
| CO[C@H]1[C@H]2CC(C)(C)[C@H]21 | 34 |
| C[OH+]C1=CC(C)(C)C[CH-]1 | 98 |

| isomer | energy |
|---|---|
| CC#CC(=O)OCNN | 0 |
| CC#CC1(O)NNCO1 | 8 |
| CC1=C=C(O)OCN1N | 26 |
| C=C=C=C(O)OCNN | 35 |

| isomer | energy |
|---|---|
| CC(=O)NCC(O)B(O)O | 0 |
| CC(=O)OC(CN)B(O)O | 1 |
| CC(=O)OB(O)C(O)CN | 8 |
| C[C@]1(O)NC[C@H](B(O)O)O1 | 9 |

| isomer | energy |
|---|---|
| CC(O)C(=O)/C=C\O | 0 |
| CC(O)C(=O)/C=C/O | 8 |
| C[C@H](O)C1=C[C@@H](O)O1 | 35 |

| isomer | energy |
|---|---|
| COC(=O)C(C)OC(C)=O | 0 |
| C=C(O)OC(C)C(=O)OC | 27 |
| CO/C(O)=C(/C)OC(C)=O | 32 |
| COC1=C(C)OC(C)(O)O1 | 36 |